Calculated reactions, lowest barriers found (gas phase, electronic energies; products apart; closed-shell steps only; ±0.7 kcal/mol)

CCCN(OCC)C(C)N
1. CC=N.CCCNOCC; reaction energy 18.8 kcal/mol, Ea = 65.7 kcal/mol
2. CCC/N=C(/C)N.CCO; reaction energy -29.3 kcal/mol, Ea = 66.1 kcal/mol
3. CCOCN(CC)C(C)N; reaction energy -23.9 kcal/mol, Ea = 91.4 kcal/mol
4. C.CCCN(C=N)OCC; reaction energy 10.6 kcal/mol, Ea = 96.0 kcal/mol